Computed reactions and their energies (gas phase, electronic energies; reactants and products apart; closed-shell steps only; machine-learned potential)

**C=C/C=C/C(C)C.CCO**

| product | reaction energy (kJ/mol) |
|---|---|
| C=CC(CC(C)C)OCC | -51 ± 2 |
| C=CC[C@H](C(C)C)[C@@H](C)O | -75 ± 2 |

**C/C(=C\CCl)c1ccc(N)cc1**

| product | reaction energy (kJ/mol) |
|---|---|
| C=CC(=C)c1ccc(N)cc1.Cl | 73 ± 4 |
| C/C(=C\CCl)C1=CCC(=N)C=C1 | 115 ± 4 |